Computed reactions and their energies (gas phase, electronic energies; reactants and products apart; closed-shell steps only; machine-learned potential)

product, reaction energy (kcal/mol)

CC=C=C=NC.N=c1ccos1
CN=C=C1S/C(=C\C=O)NC1C	-54.9 ± 0.8
C=CC(=C=NC)C1(N)C=COS1	-22.2 ± 0.8
CC=C=C1NC2=CC(OS2)N1C	30.0 ± 0.9
C1=CSCCC1.NSN=C=C=NN1OS1
NSN=C=C/N=N/OS[S+]1C=C[CH-]CC1	-34.2 ± 1.1
C(=C=NN1OS1)=NSNC1CCCCS1	-17.4 ± 1.1
CCN(/C=C\S)OC
CC/N=C/C=S.CO	-22.1 ± 0.6
C=O.CC/N=C\CS	-21.6 ± 0.6
CC1=CC(C)C(=O)C1
C=C(C)/C=C(/C)C=O	20.4 ± 0.3
C/C=C\C(C)=C/C=O	20.9 ± 0.3
C/C=C/C(C)=C\C=O	18.3 ± 0.3
CC1=CC(C)C(O)=C1	10.1 ± 0.3
C=C1C[C@]2(O)[C@@H](C)[C@H]12	48.1 ± 0.3
C1=C(C2CCC2)C1.CN
C[NH2+]C1(C2CCC2)[CH-]C1	23.6 ± 0.6
CP1CCSC(CCl)C1
C=C1CP(C)CCS1.Cl	16.0 ± 0.6
CP(/C=C/CCl)CCS	21.1 ± 0.6
CP(/C=C\CCl)CCS	21.1 ± 0.6
CP(C/C=C\Cl)CCS	19.6 ± 0.6
C=CP(C)CC(S)CCl	21.4 ± 0.6
CC(=O)O.O=CC1=CC1
CC(=O)OC(O)C1=CC1	-10.2 ± 0.4
CC(=O)O[C@H]1C[C@@H]1C=O	-41.1 ± 0.4
CC(=O)OC1(C=O)CC1	-41.4 ± 0.4
C=C(O)O[C@H]1C[C@@H]1C=O	-14.6 ± 0.4
C=C(O)OC(O)C1=CC1	18.2 ± 0.4
C=P.COCC1=CC1
CO/C=C1\CC1PC	-49.4 ± 0.6
CO/C=C1\CC1CP	-44.1 ± 0.6